Loss of ammonia, calculated reaction energy and barrier (gas phase, electronic energies; products apart; closed-shell steps only; from a machine-learned potential, ±2 kJ/mol)

reaction energy, barrier in kJ/mol
- CCC(C)(N)CC[SiH3] → CC/C(C)=C/C[SiH3].N: +59, 308
- C=CC(C)(N)CCF → C=C/C(C)=C/CF.N: +53, 286
- NC1CCCC=C1Br → BrC1=CCCC=C1.N: +63, 237
- C=C1C[C@H](N)C[C@@H]1PF → C=C1C=CCC1PF.N: +39, 258
- CCC(C)(N)CC[SiH3] → C=C(CC)CC[SiH3].N: +70, 314
- NC(=O)CCBr → N.O=C=CCBr: +162, 310
- NC(=O)C(Br)CO → N.O=C1OCC1Br: +118, 231
- C[C@H]1COS[C@](N)(O)[C@@H]1C → C[C@H]1COSC(=O)[C@@H]1C.N: +13, 177
- NC[C@H]1[C@H](Br)[C@@H]2CC[C@H]12 → C=C1[C@H](Br)[C@@H]2CC[C@H]12.N: +65, 282
- C=C1C[C@H](N)C[C@@H]1PF → C=C1CC=CC1PF.N: +57, 294